Computed activation energies (gas phase, electronic energies; relative to separate molecules; from a machine-learned potential, ±2 kJ/mol)

C/C=N/N=C/Cl.CC(S)(Cl)N=O
1. C[C@@H](N/N=C/Cl)S[C@@](C)(Cl)N=O; Ea = 106 kJ/mol


C=C(C)C(Cl)NON
1. C=C(C)/C=N\ON.Cl; Ea = 119 kJ/mol
2. C=C(C)C(N)Cl.N=O; Ea = 242 kJ/mol